[1,3] shift of a group, calculated barrier (gas phase, no zero-point energy; closed-shell steps only; from a machine-learned potential)

barrier in eV
- CCC/C(=C\NC)C(Cl)OC → CCC/C(=C/OC)C(Cl)NC: 0.61 ± 0.03
- CC1(N=C=N)[BH-]2[SiH2]C[S+]21 → CC1=NC(=N)[S+]2C[SiH2][BH-]12: 0.79 ± 0.03
- CNOC#CBr → CNC(Br)=C=O: 0.85 ± 0.09
- C=C=NSN=C → C=NSCC#N: 1.19 ± 0.02
- N[C@@H]1N=C=C2C[SiH2]C[C@@H]2S1 → N/C=N\C1=C2C[SiH2]CC2S1: 1.29 ± 0.09
- ClC1(Cl)C=C1 → ClC1=CC1Cl: 1.59 ± 0.02
- C/C=C(/Cl)NF → CC(F)C(=N)Cl: 1.61 ± 0.09
- CS/C=N/OC(N)=C=C=O → CS/C=N/C(=C=O)C(N)=O: 1.70 ± 0.09
- COC(=C=S)CO → C=C(OC)C(O)=S: 2.08 ± 0.02
- O=C(F)C#C/N=C\F → O=C=C=C(F)/N=C\F: 2.26 ± 0.03
- C=COCC#CF → C=C=C(F)OC=C: 2.51 ± 0.02
- N#C[C@@H]1C(=O)NC(=O)[C@@H]1[N+](=O)[O-] → N#CC1C=[N+]([O-])OC(=O)NC1=O: 2.54 ± 0.04
- CP(C)[C@@H]1C(=O)NC(=O)[C@@H]1[N+](=O)[O-] → CP(C)C1C=[N+]([O-])OC(=O)NC1=O: 2.58 ± 0.04
- C[C@@H]1C=N[C@@H](N)P1C → C[C@@H]1[C@@H](/N=C\N)P1C: 2.60 ± 0.09
- CC/C(C=C(C)C)=C(/C)OC → CCC(C)(C=C(C)C)C(C)=O: 3.24 ± 0.02
- O=C1NC(=O)[C@H](F)[C@@H]1[N+](=O)[O-] → O=C1C=[N+]([O-])OC(F)C(=O)N1: 3.60 ± 0.05
- N#C[C@@H]1C(=O)NC(=O)[C@H]1Cl → N#C[C@@H]1C(=O)OC(=N)[C@H]1Cl: 3.88 ± 0.03